Computed reactions, easiest found (gas phase, electronic energies; reactants and products apart; from a machine-learned potential, ±0.7 kcal/mol)

{
 "reactant": "C=C=NC1(C)[BH-]2C(=C)[PH+]21",
 "reactions_kcal_mol": [
  {
   "product": "C=C1CC(=P)BC(C)=N1",
   "reaction_energy": -25,
   "barrier": 26
  }
 ]
}
{
 "reactant": "BC(=N)C(C)([SiH3])SC(F)=S",
 "reactions_kcal_mol": [
  {
   "product": "[BH3-][N+]#CC(C)([SiH3])SC(F)=S",
   "reaction_energy": -5,
   "barrier": 32
  },
  {
   "product": "BC(=N)C(C)([SiH2]F)SC=S",
   "reaction_energy": -51,
   "barrier": 43
  }
 ]
}
{
 "reactant": "CC(=O)C1=C(CN)CC=N1",
 "reactions_kcal_mol": [
  {
   "product": "CC(=O)C1=NC=CC1CN",
   "reaction_energy": 2,
   "barrier": 26,
   "type": "[1,5] hydrogen shift"
  },
  {
   "product": "CC(=O)C1=NCC=C1CN",
   "reaction_energy": -2,
   "barrier": 27,
   "type": "[1,5] hydrogen shift"
  },
  {
   "product": "C/C(O)=C1\\N=CC\\C1=C/N",
   "reaction_energy": 4,
   "barrier": 34,
   "type": "[1,5] hydrogen shift"
  },
  {
   "product": "CC(=O)[C@H]1N=CC[C@@]12CN2",
   "reaction_energy": 19,
   "barrier": 71
  },
  {
   "product": "C=C1CC(N)N=C1C(C)=O",
   "reaction_energy": -1,
   "barrier": 72,
   "type": "[1,5] shift of a group"
  },
  {
   "product": "CC(=O)C1=NCCC12CN2",
   "reaction_energy": 13,
   "barrier": 75
  },
  {
   "product": "CC(=O)C1=C(CN)C[C]N1",
   "reaction_energy": 35,
   "barrier": 81,
   "type": "[1,2] hydrogen shift"
  }
 ]
}
{
 "reactant": "C#CN/C(C)=C(/O)OCBr",
 "reactions_kcal_mol": [
  {
   "product": "CC1=[NH+][C-]=CC1(O)OCBr",
   "reaction_energy": 14,
   "barrier": 51,
   "type": "ring closure (ring of 5)"
  },
  {
   "product": "C=C1NC1(C)C(=O)OCBr",
   "reaction_energy": -27,
   "barrier": 52
  }
 ]
}
{
 "reactant": "CCC(C)(CCl)SC",
 "reactions_kcal_mol": [
  {
   "product": "CCC(C)(Cl)CSC",
   "reaction_energy": -2,
   "barrier": 40
  },
  {
   "product": "C=C(CC)CCl.CS",
   "reaction_energy": 24,
   "barrier": 69,
   "type": "loss of methanethiol"
  },
  {
   "product": "CSCC(C)(C)CCl",
   "reaction_energy": 0,
   "barrier": 96
  }
 ]
}
{
 "reactant": "C=C(C)C(O)=S.Cn1[nH]ssn1F",
 "reactions_kcal_mol": [
  {
   "product": "CC(Cn1ssn(F)n1C)C(O)=S",
   "reaction_energy": -16,
   "barrier": 51,
   "type": "addition"
  },
  {
   "product": "CC(CCn1[nH]ssn1F)C(O)=S",
   "reaction_energy": -21,
   "barrier": 90,
   "type": "addition"
  }
 ]
}
{
 "reactant": "CC1(S)CN1N.NC(=O)C(O)=S",
 "reactions_kcal_mol": [
  {
   "product": "C[C@]1(S[C@]([NH3+])([O-])C(O)=S)CN1N",
   "reaction_energy": 9,
   "barrier": 37,
   "type": "addition"
  }
 ]
}
{
 "reactant": "CC1(Cl)CN=C(Cl)/C1=C(\\N)O",
 "reactions_kcal_mol": [
  {
   "product": "CC1=C(C(N)=O)C(Cl)=NC1.Cl",
   "reaction_energy": -1,
   "barrier": 7,
   "type": "loss of hydrogen chloride"
  },
  {
   "product": "CC1(Cl)CN=C(Cl)/C1=C(\\[NH3+])[O-]",
   "reaction_energy": 20,
   "barrier": 40,
   "type": "[1,3] hydrogen shift"
  },
  {
   "product": "C.NC(=O)C1=C(Cl)CN=C1Cl",
   "reaction_energy": 8,
   "barrier": 66,
   "type": "loss of methane"
  },
  {
   "product": "CC1(Cl)CNC(Cl)=C1C(=N)O",
   "reaction_energy": 4,
   "barrier": 80,
   "type": "[1,5] hydrogen shift"
  }
 ]
}